Loss of hydrogen chloride, calculated (gas phase, no zero-point energy; closed-shell steps only)

(barrier; kcal/mol)
CNC1=C(O)ON(Cl)C1>>CNc1cnoc1O.Cl  30.2 ± 0.7
N=C(Cl)CCCl>>Cl.ClC1=NCC1  89.7 ± 0.5
C=CNN(C)C(C)(S)Cl>>C=CNN(C)C(C)=S.Cl  14.4 ± 0.6
C[C@]1(Cl)C[C@@H](Br)CN1>>CC1=NCC(Br)C1.Cl  16.9 ± 0.6
CP(Cl)NS>>C=PNS.Cl  54.5 ± 0.4
OC1(Cl)C=NCC1>>Cl.O=C1C=NCC1  28.9 ± 0.5
C=C(Cl)[C@H](CC)[C@H](C)NN>>C#C[C@H](CC)[C@H](C)NN.Cl  65.0 ± 0.7
CO[C@H](/N=C\Cl)[C@H](C)F>>C[C@H](F)[C@H]1N=CCO1.Cl  63.2 ± 0.6
O=C=C(F)C1(Cl)NN1>>Cl.O=C=C(F)C1=NN1  37.6 ± 0.6
C=C=C1SC(=O)OCC1Cl>>C=C=C1C=COC(=O)S1.Cl  58.1 ± 0.7
CC/C=C(/C)C(Cl)C(C)C>>C/C=C/C(C)=C/C(C)C.Cl  42.4 ± 0.7
CC(=C=S)C#CC(N)Cl>>CC(=C=S)C#CC=N.Cl  21.3 ± 0.6